Easiest reactions found, calculated (gas phase, no zero-point energy; products apart; closed-shell steps only)

reaction, barrier, reaction energy (kcal/mol)
C/C=C1/CCC1(O)F >> C/C=C1/CCC1=O.F  38.8 ± 0.6  4.5 ± 0.6
C/C=C1/CCC1(O)F >> C/C=C1/CC=C1O.F  57.8 ± 0.6  19.5 ± 0.6
C/C=C1/CCC1(O)F >> C/C=C(/CC)C(=O)F  73.2 ± 0.6  -24.5 ± 0.6
C/C=C1/CCC1(O)F >> C=CC1=C(F)CC1.O  73.2 ± 0.6  20.2 ± 0.6
C/C=C1/CCC1(O)F >> C/C=C/CCC(=O)F  74.7 ± 2.1  -23.8 ± 0.6
C/C=C1/CCC1(O)F >> C/C=C1/CC=C1F.O  79.9 ± 0.6  23.5 ± 0.6
CC/C=C/N=C(/C)CCC >> CC/C=C(C)/N=C\CCC  44.7 ± 0.7  3.7 ± 0.7
CN([SiH2]N)SCCO >> CN[SiH2]N.OCC=S  56.2 ± 0.6  13.3 ± 0.6
CN([SiH2]N)SCCO >> C=CSN(C)[SiH2]N.O  68.3 ± 0.6  11.7 ± 0.6
CN([SiH2]N)SCCO >> C=N[SiH2]N.OCCS  69.6 ± 2.1  17.7 ± 0.6
CN([SiH2]N)SCCO >> CN[SiH](N)SCCO  70.7 ± 0.6  -36.2 ± 0.6